Easiest reactions found, calculated (gas phase, no zero-point energy; reactants and products apart; closed-shell steps only; from a machine-learned potential)

reactant: C=CC/C=C\C(=O)F
product: C=C/C=C\C=C=O.F
reaction energy: 1.04 ± 0.02 eV
barrier: 2.61 ± 0.02 eV

reactant: C=CC/C=C\C(=O)F
product: C=CCC1C=C(F)O1
reaction energy: 1.66 ± 0.02 eV
barrier: 2.73 ± 0.02 eV

reactant: C=CC/C=C\C(=O)F
product: C=CCC=C=C=O.F
reaction energy: 1.93 ± 0.02 eV
barrier: 2.80 ± 0.02 eV

reactant: C=CC/C=C\C(=O)F
product: C=C/C=C(/F)OC=C
reaction energy: 1.29 ± 0.02 eV
barrier: 2.95 ± 0.09 eV

reactant: C=CC/C=C\C(=O)F
product: C#C.C=CCC(=O)F
reaction energy: 1.72 ± 0.02 eV
barrier: 3.09 ± 0.02 eV

reactant: C=CC/C=C\C(=O)F
product: C=CCC=C=C(O)F
reaction energy: 1.83 ± 0.02 eV
barrier: 3.64 ± 0.02 eV

reactant: CCO/N=C/OC(=O)CC
product: CCON(C=O)C(=O)CC
reaction energy: -0.29 ± 0.03 eV
barrier: 1.45 ± 0.03 eV

reactant: CCO/N=C/OC(=O)CC
product: CC=C=O.CCONC=O
reaction energy: 1.29 ± 0.03 eV
barrier: 2.13 ± 0.03 eV

reactant: CCO/N=C/OC(=O)CC
product: CCC(=O)O.[C-]#[N+]OCC
reaction energy: 1.48 ± 0.03 eV
barrier: 2.28 ± 0.03 eV

reactant: CCO/N=C/OC(=O)CC
product: C=C.CCC(=O)OCN=O
reaction energy: 1.50 ± 0.03 eV
barrier: 2.73 ± 0.03 eV

reactant: CCC(=O)[C@@]1(NS)N[C@H]1CF
product: CCC(=O)/C(=N/S)C(N)CF
reaction energy: -0.82 ± 0.03 eV
barrier: 2.16 ± 0.03 eV

reactant: C=C1CCNOC12[BH2-][SH+]2
product: [BH2-]1[SH+]CC2=C1ONCC2
reaction energy: -0.36 ± 0.03 eV
barrier: 0.92 ± 0.03 eV

reactant: C=C1CCNOC12[BH2-][SH+]2
product: C=C(CCNO)C1=[S+][BH2-]1
reaction energy: 0.40 ± 0.03 eV
barrier: 1.46 ± 0.03 eV

reactant: C=C1CCNOC12[BH2-][SH+]2
product: C/C(CCN=O)=C1/[BH2-][SH+]1
reaction energy: 0.81 ± 0.03 eV
barrier: 2.35 ± 0.03 eV

reactant: C=C(/C=N\N)C(C)C
product: C/C(=C\N=N)C(C)C
reaction energy: 0.02 ± 0.02 eV
barrier: 1.33 ± 0.02 eV

reactant: CO[C@@H]1C(=O)SC2=C[C@@H]1CN2
product: COC1=C([O-])SC2=[NH+]CC1C2
reaction energy: 0.40 ± 0.10 eV
barrier: 2.26 ± 0.03 eV

reactant: CC#CC(C)(CC=O)NOC
product: C=COC(C)=C=C(C)NOC
reaction energy: 0.63 ± 0.03 eV
barrier: 1.97 ± 0.03 eV

reactant: CC#CC(C)(CC=O)NOC
product: C=C=O.CC=C=C(C)NOC
reaction energy: 0.98 ± 0.03 eV
barrier: 2.93 ± 0.03 eV

reactant: CC#CC(C)(CC=O)NOC
product: C#CC.CO/N=C(/C)CC=O
reaction energy: 0.40 ± 0.03 eV
barrier: 3.52 ± 0.03 eV

reactant: CC#CC(C)(CC=O)NOC
product: CC#CC(C)(/C=C\O)NOC
reaction energy: 0.19 ± 0.03 eV
barrier: 3.59 ± 0.03 eV

reactant: BrCC1C=CS1.CC1=CSC1O
product: C=C1[C@@H](O)S[C@@H]1[C@@H]1C[C@@H](CBr)S1
reaction energy: -1.36 ± 0.04 eV
barrier: 1.40 ± 0.04 eV

reactant: BrCC1C=CS1.CC1=CSC1O
product: C=C1[C@@H](O)S[C@@H]1[C@H]1CS[C@@H]1CBr
reaction energy: -1.27 ± 0.04 eV
barrier: 1.45 ± 0.04 eV

reactant: BrCC1C=CS1.CC1=CSC1O
product: C=C1[C@@H](O)S[C@@H]1[C@@H]1CS[C@@H]1CBr
reaction energy: -1.19 ± 0.04 eV
barrier: 1.51 ± 0.04 eV

reactant: CC(=O)C(=C=O)C(C)O
product: CC(=O)C#CO.CC=O
reaction energy: 2.30 ± 0.02 eV
barrier: 2.28 ± 0.02 eV

reactant: CC(=O)C(=C=O)C(C)O
product: C[C@@H]1O[C@@](C)(O)C1=C=O
reaction energy: 1.01 ± 0.02 eV
barrier: 2.74 ± 0.02 eV

reactant: CC(=O)C(=C=O)C(C)O
product: C=CO.CC(O)=C=C=O
reaction energy: 1.90 ± 0.02 eV
barrier: 2.76 ± 0.02 eV

reactant: CC(=O)C(=C=O)C(C)O
product: CC(=O)C=C=O.CC=O
reaction energy: 0.72 ± 0.02 eV
barrier: 2.86 ± 0.02 eV

reactant: CC(=O)C(=C=O)C(C)O
product: CC(O)/C(C=O)=C1/CO1
reaction energy: 1.61 ± 0.02 eV
barrier: 2.94 ± 0.02 eV

reactant: CC(=O)C(=C=O)C(C)O
product: CC(=O)[C@@H]1C(=O)O[C@H]1C
reaction energy: -0.43 ± 0.02 eV
barrier: 2.96 ± 0.02 eV

reactant: CC(=O)C(=C=O)C(C)O
product: C=CO.CC(=O)C#CO
reaction energy: 2.70 ± 0.02 eV
barrier: 2.97 ± 0.02 eV

reactant: CC(=O)C(=C=O)C(C)O
product: C.CC(=O)C(=C=O)C=O
reaction energy: 0.44 ± 0.02 eV
barrier: 3.80 ± 0.02 eV

reactant: CB(C(C)F)N(C)O[SiH](C)C
product: C=CB(C)N(C)O[SiH](C)C.F
reaction energy: 0.46 ± 0.03 eV
barrier: 2.48 ± 0.03 eV

reactant: CB(C(C)F)N(C)O[SiH](C)C
product: CO[Si@@H](C)N(C)B(C)[C@H](C)F
reaction energy: -1.86 ± 0.03 eV
barrier: 2.78 ± 0.09 eV

reactant: CB(C(C)F)N(C)O[SiH](C)C
product: C=NB(C)C(C)F.C[SiH](C)O
reaction energy: -0.71 ± 0.03 eV
barrier: 2.82 ± 0.03 eV

reactant: CB(C(C)F)N(C)O[SiH](C)C
product: CNB(C)C(C)F.C[Si](C)=O
reaction energy: -0.61 ± 0.03 eV
barrier: 3.73 ± 0.09 eV

reactant: O=C=CP1OS1.PC1=CCN=C1
product: O=C1[C@@H](P2OS2)[C@H]2CN1C=C2P
reaction energy: -0.50 ± 0.04 eV
barrier: 1.42 ± 0.04 eV

reactant: O=C=CP1OS1.PC1=CCN=C1
product: P=C1C=NCC1O/C=C\P1OS1
reaction energy: 0.00 ± 0.04 eV
barrier: 1.45 ± 0.04 eV

reactant: O=C=CP1OS1.PC1=CCN=C1
product: O=C(CP1OS1)C1CN=CC1=P
reaction energy: -0.87 ± 0.04 eV
barrier: 1.51 ± 0.04 eV

reactant: O=C=CP1OS1.PC1=CCN=C1
product: O=C[C@@H]([C@H]1CN=CC1=P)P1OS1
reaction energy: -0.55 ± 0.04 eV
barrier: 1.90 ± 0.04 eV

reactant: O=C=CP1OS1.PC1=CCN=C1
product: P[C@@H]1C=NC[C@H]1OC#CP1OS1
reaction energy: 0.91 ± 0.04 eV
barrier: 1.93 ± 0.04 eV

reactant: O=CC1PCN1C(F)=S
product: F/C1=N/CP/C=C\OS1
reaction energy: 0.77 ± 0.03 eV
barrier: 2.17 ± 0.03 eV

reactant: O=CC1PCN1C(F)=S
product: O=C/C=P\C/N=C(/F)S
reaction energy: 0.40 ± 0.03 eV
barrier: 2.32 ± 0.03 eV

reactant: O=CC1PCN1C(F)=S
product: O/C=C\N(C=P)C(F)=S
reaction energy: 0.43 ± 0.03 eV
barrier: 2.75 ± 0.03 eV

reactant: O=CC1PCN1C(F)=S
product: O=C=CPC/N=C(/F)S
reaction energy: 0.09 ± 0.03 eV
barrier: 2.82 ± 0.03 eV

reactant: O=CC1PCN1C(F)=S
product: C=P.O=C/C=N/C(F)=S
reaction energy: 1.62 ± 0.03 eV
barrier: 2.87 ± 0.09 eV

reactant: O=CC1PCN1C(F)=S
product: O=C[C@@H]1PCN2S[C@]12F
reaction energy: 0.45 ± 0.03 eV
barrier: 3.21 ± 0.03 eV